Isomers by computed energy, kJ/mol (electronic energies, gas phase; best shapes found; machine-learned potential, ±3 kJ/mol)

isomer,energy
C=CC1CC1=S,0
[C]1C=CCCS1,18
C1=C2SCCC12,56

isomer,energy
O=C1BSC1C1(Cl)OCO1,0
OC1=C(C2(Cl)OCO2)SB1,56
O=C1[BH2-][S+]2C3(Cl)OCOC123,69
O=C1[BH2-][S+]=C1C1(Cl)OCO1,132